Calculated reactions, lowest barriers found (electronic energies, gas phase; reactants and products apart; closed-shell steps only)

# C=CC/C(=N/OC)N(C)N

| product | barrier (kcal/mol) | reaction energy (kcal/mol) |
|---|---|---|
| CO/N=C1/CC(C)NN1C | 55.9 ± 0.7 | -18.3 ± 0.7 |
| C=CC/C(N=C)=N/OC.N | 69.9 ± 0.7 | -7.6 ± 0.7 |
| C=CC/C=N/OC.CN=N | 78.8 ± 2.1 | +17.5 ± 0.7 |
| CO/N=C1/CCCNN1C | 88.9 ± 0.7 | -14.5 ± 0.7 |

* * *

# CN(S)C(N)=S

| product | barrier (kcal/mol) | reaction energy (kcal/mol) |
|---|---|---|
| CN1SC1(N)S | 37.4 ± 0.4 | +24.6 ± 0.4 |
| CN(S)C(=N)S | 39.2 ± 0.4 | +14.6 ± 0.4 |
| C/N=C(\N)SS | 42.5 ± 0.4 | +0.5 ± 0.4 |
| CS/C(N)=N/S | 62.0 ± 0.5 | +4.2 ± 0.4 |

* * *

# C[C@H](N)/C=C/[C@@](N)(F)N(C)C

| product | barrier (kcal/mol) | reaction energy (kcal/mol) |
|---|---|---|
| CC(N)/C=C/C(=N)N(C)C.F | 24.7 ± 0.8 | +7.4 ± 0.8 |
| CC(N)/C=C/C(=N)F.CNC | 50.1 ± 0.8 | +16.4 ± 0.8 |
| C=NC.CC(N)C/C=C(/N)F | 63.5 ± 0.8 | +21.2 ± 0.8 |
| C=C/C=C/C(N)(F)N(C)C.N | 75.7 ± 0.8 | +14.1 ± 0.8 |
| C[C@@H]1N[C@H]1C[C@@](N)(F)N(C)C | 78.0 ± 0.8 | +9.0 ± 0.8 |

* * *

# CNC(=S)CCl.N/C(F)=C/S

| product | barrier (kcal/mol) | reaction energy (kcal/mol) |
|---|---|---|
| CN[C@](S)(CCl)[C@H](S)C(=N)F | 24.4 ± 0.8 | -8.7 ± 0.8 |
| CN[C@H](CCl)S[C@](N)(F)C=S | 26.7 ± 0.8 | +2.5 ± 0.8 |
| CN[C@](S)(CCl)[C@](N)(F)C=S | 29.0 ± 0.8 | -0.9 ± 0.8 |